Calculated reactions, lowest barriers found (electronic energies, gas phase; reactants and products apart; closed-shell steps only; machine-learned potential, ±0.6 kcal/mol)

{
 "reactant": "C=CCOC(=O)OC.P",
 "reactions_kcal_mol": [
  {
   "product": "COC(=O)OCC(C)P",
   "barrier": 45.2,
   "reaction_energy": -26.6,
   "type": "addition"
  },
  {
   "product": "COC(=O)OCCCP",
   "barrier": 47.6,
   "reaction_energy": -26.4,
   "type": "addition"
  },
  {
   "product": "C=CCOC(O)(P)OC",
   "barrier": 59.0,
   "reaction_energy": 12.5,
   "type": "addition"
  },
  {
   "product": "C=CCO.COC(=O)P",
   "barrier": 66.6,
   "reaction_energy": 7.4
  },
  {
   "product": "C=CCOC(=O)P.CO",
   "barrier": 67.1,
   "reaction_energy": 8.5
  }
 ]
}

{
 "reactant": "COC(=O)OCO.P",
 "reactions_kcal_mol": [
  {
   "product": "C=O.COC(=O)O[PH4]",
   "barrier": 39.7,
   "reaction_energy": 30.9
  },
  {
   "product": "COC(O)(P)OCO",
   "barrier": 61.9,
   "reaction_energy": 13.5,
   "type": "addition"
  },
  {
   "product": "COC(=O)OCOP.[H][H]",
   "barrier": 74.2,
   "reaction_energy": 11.5
  }
 ]
}

{
 "reactant": "COC(=O)OCN.P",
 "reactions_kcal_mol": [
  {
   "product": "COC(O)(P)OCN",
   "barrier": 58.9,
   "reaction_energy": 14.6,
   "type": "addition"
  },
  {
   "product": "COC(OP)OCN",
   "barrier": 71.9,
   "reaction_energy": 8.4,
   "type": "addition"
  }
 ]
}

{
 "reactant": "COC(=O)OCC#N.P",
 "reactions_kcal_mol": [
  {
   "product": "COC(O)(P)OCC#N",
   "barrier": 61.1,
   "reaction_energy": 10.7,
   "type": "addition"
  },
  {
   "product": "COC(OP)OCC#N",
   "barrier": 70.3,
   "reaction_energy": 4.3,
   "type": "addition"
  },
  {
   "product": "COP.N#CCOC=O",
   "barrier": 74.6,
   "reaction_energy": 4.1
  }
 ]
}